Isomers by computed energy, kJ/mol (gas phase, no zero-point energy; best shapes found; machine-learned potential)

| isomer | energy |
|---|---|
| CB1OC12CCNC2 | 0 |
| C[B-]1(C#[O+])CCNC1 | 25 ± 2 |
| CB1CNCC=C1O | 50 ± 2 |
| CB1CNCCC1=O | 51 ± 2 |

| isomer | energy |
|---|---|
| O=C(Cl)[C@H]1N=[NH+][C@@H]1[S-] | 0 |
| O=C(Cl)[C@@H]1[C@@H]2NN1S2 | 51 ± 2 |
| O=C(Cl)C1C=[NH+]N1[S-] | 55 ± 2 |

| isomer | energy |
|---|---|
| C=C(N)CC(O)=C=N | 0 |
| C=C(N)CC#CNO | 190 ± 2 |
| C=C(N)CC=C=[NH+][O-] | 217 ± 2 |

| isomer | energy |
|---|---|
| C#CC(=C)C=C | 0 |
| C=C=C=CC=C | 30 ± 1 |
| C#CC1=CC1C | 137 ± 1 |
| C=C=C1C=C1C | 150 ± 1 |
| CC=C=C1C=C1 | 170 ± 1 |

| isomer | energy |
|---|---|
| C[C@@H]1C[C@H]([SiH2]O)N(C)C1 | 0 |
| C=C([SiH2]O)N(C)CCC | 50 ± 3 |
| CCC/[N+](C)=C(\C)[SiH2][O-] | 132 ± 3 |

| isomer | energy |
|---|---|
| C=CC(=O)C=C=O | 0 |
| O=C=CCC=C=O | 51 ± 1 |
| O=C1[C@H]2C[C@@H]1C2=O | 120 ± 1 |